Calculated reaction energies (gas phase, electronic energies; relative to the pair in contact; products in contact; ±4 kJ/mol)

{
 "reactant": "Fc1ccc(C2CO2)cc1.[CH2-]C#N",
 "reactions_kj_mol": [
  {
   "product": "N#CCCC([O-])c1ccc(F)cc1",
   "reaction_energy": -169
  },
  {
   "product": "N#CC[C@H]1C=C(F)[CH-]C=C1[C@@H]1CO1",
   "reaction_energy": 5,
   "type": "addition"
  },
  {
   "product": "CC#N.Fc1[c-]cc(C2CO2)cc1",
   "reaction_energy": 53,
   "type": "hydrogen transfer between molecules"
  },
  {
   "product": "CC#N.Fc1ccc([C-]2CO2)cc1",
   "reaction_energy": 58,
   "type": "hydrogen transfer between molecules"
  },
  {
   "product": "CC#N.Fc1ccc(C2[CH-]O2)cc1",
   "reaction_energy": 78,
   "type": "hydrogen transfer between molecules"
  },
  {
   "product": "C=Cc1ccc(F)cc1.N#CC[O-]",
   "reaction_energy": -60
  },
  {
   "product": "N#CCCO[CH-]c1ccc(F)cc1",
   "reaction_energy": -38
  },
  {
   "product": "[CH2-]OC(CC#N)c1ccc(F)cc1",
   "reaction_energy": 51
  }
 ]
}


{
 "reactant": "C[S-].Clc1ccc(C2CO2)cc1",
 "reactions_kj_mol": [
  {
   "product": "CSCC([O-])c1ccc(Cl)cc1",
   "reaction_energy": -64
  },
  {
   "product": "CSC(C[O-])c1ccc(Cl)cc1",
   "reaction_energy": -36
  },
  {
   "product": "CSc1ccc(C2CO2)cc1.[Cl-]",
   "reaction_energy": -67,
   "type": "substitution at carbon"
  },
  {
   "product": "CS.[O-]/C=C/c1ccc(Cl)cc1",
   "reaction_energy": -100
  },
  {
   "product": "C=C([O-])c1ccc(Cl)cc1.CS",
   "reaction_energy": -85
  }
 ]
}


{
 "reactant": "C[O-].c1csc(C2CO2)c1",
 "reactions_kj_mol": [
  {
   "product": "CO.c1csc([C-]2CO2)c1",
   "reaction_energy": 34,
   "type": "hydrogen transfer between molecules"
  },
  {
   "product": "COCC([O-])c1cccs1",
   "reaction_energy": -114
  },
  {
   "product": "COC1C=CS/C1=C/C[O-]",
   "reaction_energy": -13
  },
  {
   "product": "COCO[CH-]c1cccs1",
   "reaction_energy": -14
  }
 ]
}


{
 "reactant": "CC#[O+].CC(=O)NC1CO1",
 "reactions_kj_mol": [
  {
   "product": "CC(=O)[NH+](C(C)=O)C1CO1",
   "reaction_energy": 42,
   "type": "addition"
  }
 ]
}